Addition, calculated (gas phase, electronic energies; relative to separate molecules; closed-shell steps only; machine-learned potential)

reaction energy in kJ/mol
CC1=NCC1Cl.C[C@@H]1O[C@@H]1N=S | C[C@@H]1O/C1=N/SN1C[C@@H](Cl)[C@H]1C | -123 ± 4
C/C=C\N=S.O=C(O)O | C/C=C\N(S)OC(=O)O | 85 ± 9
C=CNCNO.SP1C=CCC1 | ONC/N=C/CC1CCCP1S | -85 ± 4
CC(N)CN=N.CC(P)C1=COO1 | C/C(P)=C1/OO[C@@H]1N(N)C[C@H](C)N | -118 ± 4
C#CNCCl.C/C=N\N=C\Cl | C=CN(/N=C/Cl)C(=C)NCCl | -140 ± 3
C=CC(=C)ON.F/C=C\CCS | C=C(ON)[C@@H](C)[C@@H](F)/C=C\CS | -95 ± 4
NC(Br)O[SiH3].[C-]#[N+]C(=O)Cl | O/C(Cl)=N\[C]NC(Br)O[SiH3] | 3 ± 3
C=CC(=C)ON.F/C=C\CCS | C/C(=C/CSCC/C=C\F)ON | -101 ± 4
C#CC(S)C=C.NC(Cl)C(=O)O | C=CC(S)=C=CO[C@@H](O)[C@H](N)Cl | 18 ± 4
CCC(=N)S.COCCON | CCC(N)(S)COCCON | -74 ± 3